[1,4] hydrogen shift, calculated (gas phase, electronic energies; closed-shell steps only; machine-learned potential)

barrier, reaction energy in kJ/mol
C=C(C#CCl)N(C)O | C/C(C#CCl)=[N+](/C)[O-] | 114 ± 2 | -40 ± 2
C=C1CCC(Cl)=C=C1OC | C=[O+][C-]1C=C(Cl)CCC1=C | 119 ± 3 | +14 ± 9
CC(=C=S)OO | C/C(C=S)=[O+]/[O-] | 143 ± 9 | +45 ± 2
C[C@@]1(S)OC[C@@H]2N=C21 | C[C@@]1([S-])OC[C@@H]2[NH+]=C21 | 153 ± 9 | +149 ± 9
C/C=C/N(PC)C(C)O | CC/C=[N+](\[P-]C)C(C)O | 166 ± 3 | +77 ± 3
C=C([O-])c1ccc(OC)cc1 | COc1c[c-]c(C(C)=O)cc1 | 177 ± 2 | +92 ± 2
CC(N)NC#CO | C/C(N)=[NH+]\[C-]=C\O | 178 ± 2 | +33 ± 2
CCCCS/C=C(/F)NS | CCCCSC/C(F)=[NH+]/[S-] | 223 ± 3 | +16 ± 3
CN=C=C=CN(C)C | C=N[C]/C=C/N(C)C | 242 ± 2 | +28 ± 2
CN(C#CCO)C(=O)F | C=[N+](/[C-]=C/CO)C(=O)F | 287 ± 3 | +177 ± 3